Ring closure (ring of 4): 12 computed examples (gas phase, electronic energies; closed-shell steps only; from a machine-learned potential)

barrier, reaction energy in eV
- C=C/C=C/C(F)ONC → CNO[C@@H](F)[C@H]1C=CC1: 2.06 ± 0.03, 0.46 ± 0.03
- C=C=N/C=C\N → C=C1N=CC1N: 2.31 ± 0.02, 0.33 ± 0.02
- C=C(Cl)/C(C)=C\C → CC1=C(Cl)CC1C: 1.91 ± 0.02, 0.13 ± 0.02
- C=NC/C(=C/C)N=C=S → C=NCC1=NC(=S)C1C: 2.20 ± 0.03, 0.98 ± 0.03
- C=NBOC(=S)C1(C)CC1 → C=N[BH-]1OC(C2(C)CC2)=[S+]1: 0.25 ± 0.03, 0.12 ± 0.03
- C=C(C)/N=C/CS → CC1=NC(CS)C1: 1.62 ± 0.02, 0.09 ± 0.02
- C=C=C(C=C)C(C)Cl → C=C1CC=C1C(C)Cl: 1.62 ± 0.02, -0.19 ± 0.02
- O=C=C1C=C=CCCC1(F)Cl → O=C1C2=CCCC(F)(Cl)C1=C2: 2.50 ± 0.03, 2.19 ± 0.03
- C1=CN2CC=NC(=C1)S2 → C1=C[C@@H]2[C@H]3CN2SC1=N3: 1.87 ± 0.03, 1.70 ± 0.03
- C=NC1=C(F)C(C)PS1 → C[C@@H]1PSC2=NC[C@]21F: 1.96 ± 0.03, 0.32 ± 0.03
- N=NC=O → C1=NNO1: 2.45 ± 0.01, 1.67 ± 0.01
- C/C=C(N=O)\C(N)=C\N → C[C@@H]1C(N=O)=C(N)[C@@H]1N: 1.32 ± 0.03, 0.07 ± 0.03